Isomers by computed energy, kcal/mol (gas phase, electronic energies; best shapes found; ±0.6 kcal/mol)

C1=CC2=C(C1)CSC2 < C=C1SCC12C=CC2 < C#C/C(=C\C=C)CS < C#C[C@]12CC[C@H]1SC2 < C#CC1(CS)C=CC1
0.0, 41.5, 44.7, 52.0, 58.7

O/C=N\N=C/S < O=CN/N=C\S < O/C=N/N=C\S < SC1N=NCO1 < C=N/N=C\SO < OCN1N=CS1 < OC/N=N\C=S < C=NN1SC1O
0.0, 1.0, 3.2, 12.1, 25.3, 28.4, 30.9, 33.8

O=C=NC1CC=NC1 < C=C/N=C/CN=C=O < O=C=NCC1CC=N1 < C=NC(=O)C1CC=N1
0.0, 18.6, 23.1, 40.5

C[C@]1(N)C[C@](CO)(NO)CN1 < CC(C)(N)NC/C(CO)=N/O < CC(=N)CC(CN)(CO)NO
0.0, 7.0, 8.9

CCCOC1=CC(Cl)OC1 < C=C(OCCC)C(Cl)C=O < C=C(OCCC)/C(Cl)=C\O < CCCOC1=C(Cl)COC1
0.0, 5.0, 6.3, 10.1

C=C1OCC(O)(CC)C1=C < C#CC(=C)C(O)(CC)CO < CCC1(O)COC=C=C1C
0.0, 23.9, 39.6